Computed reactions and barriers (electronic energies, gas phase; relative to the pair in contact; products in contact; ±0.9 kcal/mol)

C[S-:2].O=C/C=C/[CH3:1] → C[SH:2].[O-]/C=C\C=[CH2:1] (hydrogen transfer between molecules): broken C1–H3; formed H3–S2; activation energy 8.0 kcal/mol, ΔE -1.7 kcal/mol

C[S-:3].O=C/C=[CH:1]/[CH3:2] → C[S:3][CH3:2].O=CC=[CH-:1] (substitution at carbon): broken C1–C2; formed C2–S3; activation energy 60.9 kcal/mol, ΔE 40.1 kcal/mol

C[S-:2].O=C/C=[CH:1]/Oc1ccccc1 → C[S:2][CH:1](/C=C/[O-])Oc1ccccc1 (addition): formed C1–S2; activation energy 2.6 kcal/mol, ΔE -7.7 kcal/mol

C[S-:3].O=[CH:2]/[CH:1]=C/Oc1ccccc1 → C(Oc1ccccc1)=[CH-:1].C[S:3][CH:2]=O (substitution at carbon): broken C1–C2; formed C2–S3; activation energy 41.2 kcal/mol, ΔE 36.6 kcal/mol

C[S-].O=[CH:2]/[CH:1]=C/Oc1ccccc1 → C(Oc1ccccc1)=[CH2:1].C[S-].[O+]#[C-:2] (loss of carbon monoxide): broken C1–C2, C2–H3; formed C1–H3; activation energy 49.8 kcal/mol, ΔE 4.5 kcal/mol

C[S-:3].O=C/C=C/O[c:1]1cccc[cH:2]1 → C[S:3]/[CH:2]=C/C=C\C=[C-:1]\O/C=C/C=O (two become one): broken C1–C2; formed C2–S3; activation energy 70.7 kcal/mol, ΔE 52.7 kcal/mol